Calculated start, saddle point and product (electronic energies, gas phase; ±0.6 kcal/mol)

CC1=C(N)C(=O)NC1 → CC1=C(N)C(O)=NC1 ([1,3] hydrogen shift)

Reactant (Å):
C 1.9 0.6 -0.1
C 0.5 0.2 -0.2
C -0.4 -0.0 0.8
N -0.3 0.2 2.2
C -1.7 -0.5 0.3
O -2.7 -0.8 1.0
N -1.6 -0.5 -1.0
C -0.2 -0.2 -1.5
H 2.6 -0.2 -0.5
H 2.2 0.9 0.9
H 2.0 1.5 -0.8
H 0.6 0.0 2.6
H -1.0 -0.2 2.7
H -2.3 -0.9 -1.6
H 0.3 -1.0 -2.0
H -0.2 0.7 -2.1

Transition state (Å), 54.9 kcal/mol above it:
C 1.9 0.6 -0.1
C 0.5 0.2 -0.2
C -0.4 -0.0 0.8
N -0.3 0.2 2.2
C -1.6 -0.4 0.2
O -2.8 -0.8 0.6
N -1.5 -0.5 -1.1
C -0.2 -0.1 -1.5
H 2.6 -0.2 -0.5
H 2.2 0.9 0.9
H 2.1 1.5 -0.7
H 0.7 0.1 2.5
H -0.9 -0.3 2.7
H -2.7 -0.9 -0.8
H 0.3 -1.0 -2.0
H -0.2 0.7 -2.2

Product (Å), at 13.4 kcal/mol:
C 2.0 0.6 -0.1
C 0.6 0.2 -0.3
C -0.4 -0.0 0.7
N -0.4 0.2 2.1
C -1.6 -0.4 -0.0
O -2.7 -0.7 0.6
N -1.4 -0.5 -1.3
C -0.1 -0.1 -1.6
H 2.7 -0.1 -0.4
H 2.2 0.9 1.0
H 2.2 1.5 -0.7
H 0.5 0.0 2.5
H -1.1 -0.4 2.5
H -3.3 -1.0 -0.0
H 0.5 -0.9 -2.1
H -0.1 0.8 -2.2

Bond lengths, start to saddle to product (Å; atoms in order): N7–H14 1.00, 1.33, 2.35; O6–H14 2.64, 1.37, 0.96